Computed reactant, transition state and product (gas phase, electronic energies; ±3 kJ/mol)

CCC(C)(Cl)/C(C)=C(/C)P → CC/C(C)=C(\C)C(C)=P.Cl (loss of hydrogen chloride)

26
reactant, positions in Å
C -2.8 -1.5 -0.7
C -1.8 -0.8 0.2
C -0.6 -0.2 -0.5
C 0.0 -1.2 -1.5
Cl -1.3 1.2 -1.5
C 0.4 0.4 0.5
C -0.1 0.5 1.9
C 1.6 0.8 0.2
C 2.6 1.3 1.2
P 2.4 1.0 -1.5
H -2.4 -2.4 -1.2
H -3.2 -0.8 -1.5
H -3.7 -1.8 -0.1
H -1.4 -1.6 0.9
H -2.3 -0.1 0.8
H 0.3 -2.1 -0.9
H 0.9 -0.8 -2.0
H -0.7 -1.5 -2.2
H -1.0 1.2 1.9
H 0.6 1.0 2.6
H -0.4 -0.4 2.4
H 2.3 2.4 1.6
H 2.6 0.7 2.1
H 3.6 1.4 0.9
H 2.9 2.3 -1.3
H 1.3 1.4 -2.2

26
transition state, 120 kJ/mol above the reactant
C -2.6 -1.6 -0.8
C -1.7 -1.0 0.3
C -0.3 -0.6 -0.2
C 0.2 -1.4 -1.4
Cl -1.3 1.5 -1.8
C 0.5 0.2 0.6
C -0.0 0.5 2.0
C 1.6 0.9 0.2
C 2.5 1.6 1.1
P 1.9 1.1 -1.6
H -2.3 -2.6 -1.1
H -2.7 -0.9 -1.6
H -3.6 -1.8 -0.3
H -1.6 -1.7 1.1
H -2.2 -0.1 0.7
H -0.0 -2.4 -1.2
H 1.3 -1.3 -1.5
H -0.3 -1.1 -2.3
H -0.8 1.3 1.9
H 0.8 0.9 2.7
H -0.5 -0.3 2.5
H 2.0 2.5 1.5
H 2.8 1.0 2.0
H 3.4 2.0 0.6
H 2.6 2.3 -1.5
H 0.5 1.4 -1.9

26
product, 24 kJ/mol relative to the reactant
C -2.4 -1.6 -0.5
C -1.5 -1.4 0.6
C -0.2 -0.8 0.2
C 0.7 -1.7 -0.7
Cl -2.1 2.2 -2.2
C 0.2 0.5 0.5
C -0.5 1.5 1.3
C 1.5 1.0 -0.0
C 2.7 1.0 0.9
P 1.5 1.6 -1.6
H -2.0 -2.3 -1.2
H -2.7 -0.7 -1.1
H -3.4 -2.0 -0.2
H -1.3 -2.3 1.2
H -2.0 -0.7 1.4
H 0.6 -2.7 -0.2
H 1.7 -1.4 -0.7
H 0.3 -1.8 -1.7
H -1.0 2.2 0.7
H 0.2 2.0 2.0
H -1.3 1.0 2.0
H 2.4 1.5 1.9
H 3.0 -0.0 1.1
H 3.6 1.5 0.5
H 2.9 2.1 -1.7
H -0.9 2.0 -2.2

Bond lengths, start to saddle to product (Å; atoms in order): C3-Cl5 1.84, 2.79, 4.30; P10-H26 1.41, 1.53, 2.51; Cl5-H26 2.71, 1.81, 1.29